Calculated barriers (electronic energies, gas phase; closed-shell steps only)

reaction, barrier (kcal/mol)
CCCC(=C=N)CC >> CC[C@@]1(C=N)C[C@@H]1C  59 ± 2
CCCC(=C=N)CC >> C=C.CCCC#CN  63 ± 1
CCCC(=C=N)CC >> C=CC.CCC#CN  63 ± 1
CCCC(=C=N)CC >> CCCC(C#N)CC  66 ± 1
CCCC(=C=N)CC >> CCC1CCCC1=N  76 ± 1
CCCC(=C=N)CC >> C=C(C#N)CC.CC  81 ± 1
CCCC(=C=N)CC >> C.C=C(C#N)CCC  82 ± 1